Calculated reactions, lowest barriers found (gas phase, no zero-point energy; products apart; closed-shell steps only; from a machine-learned potential)

C=CCC(=O)C(=O)c1ccc(N)cc1

| product | reaction energy (kcal/mol) | barrier (kcal/mol) | kind |
|---|---|---|---|
| C=CCC(=O)C(=O)C1=CCC(=N)C=C1 | 28.9 ± 1.0 | 80.5 ± 1.0 | hydrogen shift |

C=CC(=O)C(=O)C(C)=O

| product | reaction energy (kcal/mol) | barrier (kcal/mol) | kind |
|---|---|---|---|
| CC(=O)C(=O)C1=CCO1 | 21.9 ± 0.4 | 52.4 ± 0.4 | ring closure (ring of 4) |
| C=C1OC(C)C(=O)C1=O | -0.4 ± 0.4 | 59.4 ± 0.4 |  |
| C=C1OCCC(=O)C1=O | 1.1 ± 0.4 | 68.3 ± 0.4 |  |
| C=CC(=O)C(=O)C(=C)O | 2.6 ± 0.4 | 70.7 ± 0.4 | [1,3] hydrogen shift |
| CC12OCC=C(O1)C2=O | 53.3 ± 0.4 | 72.7 ± 0.4 |  |
| C=C=C(O)C(=O)C(C)=O | 15.8 ± 0.4 | 74.4 ± 0.4 | [1,3] hydrogen shift |

O=CC(=O)C(=O)C1CO1

| product | reaction energy (kcal/mol) | barrier (kcal/mol) | kind |
|---|---|---|---|
| O=C=C(O)C1CO1.[C-]#[O+] | 12.6 ± 0.4 | 49.2 ± 0.4 | loss of carbon monoxide |
| O=CCC(=O)C(=O)C=O | -22.8 ± 0.4 | 56.1 ± 2.0 |  |
| O=C([C]O)C1CO1.[C-]#[O+] | 48.1 ± 0.4 | 57.9 ± 0.4 | loss of carbon monoxide |
| O=C1C(=O)[C@H]2CO[C@@H]1O2 | -19.9 ± 0.4 | 59.1 ± 0.4 |  |
| C=COC(=O)C=O.[C-]#[O+] | -23.7 ± 0.4 | 59.6 ± 2.1 | loss of carbon monoxide |
| O=CC(=O)/C(O)=C1/CO1 | 11.2 ± 0.4 | 74.8 ± 0.4 | [1,3] hydrogen shift |

O=CC(=O)OC(F)(F)F

| product | reaction energy (kcal/mol) | barrier (kcal/mol) | kind |
|---|---|---|---|
| O=COC(F)(F)F.[C-]#[O+] | -4.5 ± 0.6 | 45.2 ± 0.6 | loss of carbon monoxide |
| O=C(F)F.O=CF.[C-]#[O+] | 3.2 ± 0.6 | 55.6 ± 0.6 |  |
| O[C]OC(F)(F)F.[C-]#[O+] | 37.2 ± 0.6 | 61.6 ± 0.6 | loss of carbon monoxide |

CS(=O)C(=O)C(=O)c1ccco1

| product | reaction energy (kcal/mol) | barrier (kcal/mol) | kind |
|---|---|---|---|
| O=C=C(O)c1ccco1.[CH2-][S+]=O | 32.6 ± 0.8 | 45.0 ± 0.8 |  |
| C[S+](O)c1oc2ccoc2c1[O-] | 28.2 ± 0.8 | 79.8 ± 0.9 |  |

COC(=O)C(=O)C(=O)CC(C)=O

| product | reaction energy (kcal/mol) | barrier (kcal/mol) | kind |
|---|---|---|---|
| C=C(O)C(=O)C(=O)OC.C=C=O | 28.3 ± 0.5 | 55.3 ± 0.5 | loss of ketene |
| COC(=O)C1(O)O/C1=C\C(C)=O | 24.1 ± 0.5 | 55.8 ± 0.5 |  |
| COC(=O)C(=O)/C(O)=C/C(C)=O | -1.3 ± 0.5 | 65.0 ± 0.5 | [1,3] hydrogen shift |

N#CCC(=O)C(=O)c1ccc(N)cc1

| product | reaction energy (kcal/mol) | barrier (kcal/mol) | kind |
|---|---|---|---|
| N#C/C=C(/[O-])C(O)=C1C=CC(=[NH2+])C=C1 | 28.9 ± 1.0 | 38.8 ± 1.0 | [1,4] hydrogen shift |
| N#CCC(=O)C(=O)C1=CCC(=N)C=C1 | 30.2 ± 1.0 | 82.0 ± 1.0 | hydrogen shift |

CS(=O)(=O)C(=O)C(=O)C(N)=O

| product | reaction energy (kcal/mol) | barrier (kcal/mol) | kind |
|---|---|---|---|
| CS(=O)(=O)C(=O)C(N)=O.[C-]#[O+] | -0.3 ± 0.8 | 31.1 ± 0.8 | loss of carbon monoxide |
| CS(=O)(=O)C(=O)C(=O)C(=N)O | 15.2 ± 0.8 | 54.0 ± 0.8 | [1,3] hydrogen shift |
| C=S1(=O)OC(O)(C(N)=O)C1=O | 48.0 ± 0.8 | 59.5 ± 0.8 |  |
| C=S(=O)(O)C(=O)C(=O)C(N)=O | 39.7 ± 0.8 | 64.5 ± 0.8 | [1,3] hydrogen shift |
| C=S1(=O)OC1(O)C(=O)C(N)=O | 63.1 ± 0.8 | 65.0 ± 0.8 |  |